Calculated reactions, lowest barriers found (gas phase, electronic energies; reactants and products apart; closed-shell steps only)

C[C@]12CS[C@H]1SCCO2
* CC1=CSC1SCCO, barrier 3.00 ± 0.03 eV; energy change 0.59 ± 0.03 eV
* C=C(C)OCCSC=S, barrier 3.03 ± 0.09 eV; energy change 0.63 ± 0.03 eV
* C=C(C)C1SCCOS1, barrier 3.79 ± 0.09 eV; energy change 0.59 ± 0.03 eV
* CC1(C)OCCSC1=S, barrier 4.14 ± 0.09 eV; energy change -0.22 ± 0.03 eV
* C=C1OCCSC1SC, barrier 4.35 ± 0.03 eV; energy change 0.28 ± 0.03 eV

C/N=C(\O)ON.C=C1ON(O)C1=C
* C/N=C(\O)ON.C=C(O)C(=C)N=O, barrier 0.41 ± 0.04 eV; energy change -1.35 ± 0.04 eV
* C=C1N(O)OC1(C)N(C)C(=O)ON, barrier 1.01 ± 0.04 eV; energy change -1.65 ± 0.04 eV  (addition)
* CN1CC2=C(CC1(O)ON)ON2O, barrier 1.76 ± 0.04 eV; energy change -0.58 ± 0.04 eV  ([4+2] cycloaddition)
* C=C1ON(O)C1CO/C(=N\C)ON, barrier 2.44 ± 0.04 eV; energy change -0.57 ± 0.04 eV  (addition)

C=CCC(Cl)Cl.O=C1OCC1Cl
* O[C@]1(C/C=C/C(Cl)Cl)OC[C@H]1Cl, barrier 1.74 ± 0.04 eV; energy change -0.23 ± 0.04 eV  (addition)
* O[C@]1(C/C=C/C(Cl)Cl)OC[C@@H]1Cl, barrier 1.85 ± 0.04 eV; energy change -0.13 ± 0.04 eV  (addition)
* CC(CC(Cl)Cl)OC1=C(Cl)CO1, barrier 2.08 ± 0.04 eV; energy change 0.48 ± 0.04 eV  (addition)
* O=C1C[C@H](CC(Cl)Cl)OC[C@@H]1Cl, barrier 2.14 ± 0.04 eV; energy change -1.22 ± 0.04 eV
* ClC1=C(OCCCC(Cl)Cl)OC1, barrier 2.25 ± 0.04 eV; energy change 0.66 ± 0.04 eV  (addition)
* C=C(CC(Cl)Cl)C(=O)C(Cl)CO, barrier 2.95 ± 0.04 eV; energy change -0.83 ± 0.04 eV

C[C@H]1OCS[C@H](C(=O)Cl)O1
* CC1OCSC(=C=O)O1.Cl, barrier 2.51 ± 0.03 eV; energy change 1.46 ± 0.03 eV  (loss of hydrogen chloride)
* C=COCSC(O)C(=O)Cl, barrier 2.53 ± 0.03 eV; energy change 0.83 ± 0.03 eV
* CC(OC=S)O/C=C(\O)Cl, barrier 2.62 ± 0.03 eV; energy change 0.95 ± 0.03 eV
* CC(=O)OC[SH+]/C=C(/[O-])Cl, barrier 2.85 ± 0.03 eV; energy change 1.00 ± 0.03 eV
* CC1OCS/C(=C(\O)Cl)O1, barrier 3.49 ± 0.03 eV; energy change 0.68 ± 0.03 eV  ([1,3] hydrogen shift)
* C[C@H]1OCC(=O)[C@@H](SCl)O1, barrier 3.53 ± 0.03 eV; energy change 0.50 ± 0.03 eV
* CC(=O)OCS/C=C(/O)Cl, barrier 3.58 ± 0.03 eV; energy change 0.01 ± 0.03 eV

O=C(F)C1C=CC1
* C=C/C=C/C(=O)F, barrier 1.39 ± 0.02 eV; energy change -0.60 ± 0.02 eV  (ring opening)
* C=C/C=C\C(=O)F, barrier 1.43 ± 0.03 eV; energy change -0.54 ± 0.02 eV  (ring opening)
* F.O=C=C1C=CC1, barrier 2.70 ± 0.02 eV; energy change 1.45 ± 0.02 eV  (loss of hydrogen fluoride)
* O/C(F)=C1/C=CC1, barrier 3.44 ± 0.02 eV; energy change 1.05 ± 0.02 eV  ([1,3] hydrogen shift)

CO/C(N=N)=C(\C)CO
* CO[C]C(C)CO.N#N, barrier 2.49 ± 0.03 eV; energy change -0.20 ± 0.03 eV  (loss of nitrogen)

C/C=C(C=N)/C(O)=C/CN
* CC/C(C=N)=C(O)\C=C\N, barrier 3.27 ± 0.03 eV; energy change -0.65 ± 0.03 eV  ([1,5] hydrogen shift)

C=C(S)[C@H](C)[C@H](N)NC
* CN[C@@H](N)[C@@H](C)C(C)=S, barrier 2.47 ± 0.03 eV; energy change -0.19 ± 0.03 eV  ([1,3] hydrogen shift)
* CN[C@@H](N)[C@@H](C)[C@H]1CS1, barrier 2.62 ± 0.09 eV; energy change -0.08 ± 0.03 eV
* C=C(S)C(C)/C=N/C.N, barrier 2.64 ± 0.03 eV; energy change 0.42 ± 0.03 eV  (loss of ammonia)
* C=C=S.CCC(N)NC, barrier 3.31 ± 0.03 eV; energy change 1.08 ± 0.03 eV
* C#C[C@H](C)[C@H](N)NC.S, barrier 3.52 ± 0.03 eV; energy change 1.44 ± 0.03 eV  (loss of hydrogen sulfide)

O=C1OC(F)(Br)CS1
* O=C(F)CSC(=O)Br, barrier 1.70 ± 0.02 eV; energy change -0.04 ± 0.02 eV
* O=C(F)CBr.O=C=S, barrier 2.03 ± 0.02 eV; energy change -0.29 ± 0.03 eV
* Br.O=c1oc(F)cs1, barrier 2.07 ± 0.02 eV; energy change 0.89 ± 0.03 eV  (loss of hydrogen bromide)
* O=C(Br)CSC(=O)F, barrier 2.24 ± 0.02 eV; energy change -0.06 ± 0.02 eV
* F.O=c1oc(Br)cs1, barrier 2.73 ± 0.02 eV; energy change 0.65 ± 0.02 eV  (loss of hydrogen fluoride)
* F/C(Br)=C\S.O=C=O, barrier 2.76 ± 0.03 eV; energy change 0.41 ± 0.02 eV  (loss of carbon dioxide)

C=C1C(C)N1O
* CC1=[N+]([O-])C1C, barrier 1.82 ± 0.02 eV; energy change 0.27 ± 0.02 eV  ([1,4] hydrogen shift)
* C=CC1=NC1.O, barrier 2.07 ± 0.02 eV; energy change -1.07 ± 0.02 eV  (loss of water)

CC1CN(Cl)C1
* C=CC.C=NCl, barrier 2.38 ± 0.09 eV; energy change 0.59 ± 0.02 eV  (retro-[2+2] cycloaddition)
* CC1C=NC1.Cl, barrier 2.44 ± 0.09 eV; energy change -0.29 ± 0.02 eV  (loss of hydrogen chloride)

C1CP2[SiH2]CN12
* C=NCCP=[SiH2], barrier 1.18 ± 0.09 eV; energy change 0.31 ± 0.02 eV